Calculated relative energies of isomers, kJ/mol (gas phase, electronic energies; best shapes found; machine-learned potential, ±3 kJ/mol)

isomer,energy
C/N=C1\OCC(F)O1,0
CC1=NOC(C)(F)O1,33
CC1=NOC(F)CO1,116
C=C1NOC(F)CO1,206
C/C(=N/O)O/C=C/F,220
CC(N=O)O/C=C/F,294

---

isomer,energy
CCC1(C)CC=C(C)N1CS,0
CC#CCC(C)(CC)NCS,113
CC#CCC(C)(CC)[NH2+]C[S-],188

---

isomer,energy
N=CC(=O)C=O,0
Oc1cnoc1,53
O=C1C=NOC1,69
O=N/C=C1\CO1,296
OC1=C=NOC1,320

---

isomer,energy
CC1(C)COC=CC1NO,0
C=C1OCC(C)(C)C1NO,7
C=C1ONC1C(C)(C)CO,83
C#CC(NO)C(C)(C)CO,133
CC(C)(C=C=CON)CO,139

---

isomer,energy
C[C@@H]1SC[C@@](O)(Cl)N1O,0
C[C@@H]1S[C@@H](Cl)[C@@H](O)N1O,29
C=CN(O)C(O)(Cl)CS,77

---

isomer,energy
NC#CCC(O)/C=C\O,0
NC#C/C=C\C(O)CO,6
NC#C/C=C/C(O)CO,7
N=C=CC[C@@H]1O[C@H]1CO,16
NC#CC[C@@H]1O[C@H]1CO,65